Calculated reactions, lowest barriers found (gas phase, no zero-point energy; relative to the pair in contact; products in contact; closed-shell steps only; machine-learned potential)

O=C1C=C(C2CC2)C(=O)O1.[Br-]

| product | barrier (kJ/mol) | reaction energy (kJ/mol) | kind |
|---|---|---|---|
| O=C1OC([O-])=C/C1=C\CCBr | 87 ± 3 | 31 ± 3 |  |
| O=C1CC(=C2CC2)C(=O)O1.[Br-] | 179 ± 3 | 56 ± 3 | hydrogen shift, carried by another molecule |
| O=C1OC([O-])=C[C@@]12C[C@@H]2CBr | 205 ± 4 | 107 ± 3 |  |

---

O=C1C=C(Cl)C(=O)O1.[Br-]

| product | barrier (kJ/mol) | reaction energy (kJ/mol) | kind |
|---|---|---|---|
| O=C1C=C(Br)C(=O)O1.[Cl-] | 52 ± 3 | 28 ± 3 | substitution at carbon |

---

C#CC1=CC(=O)OC1=O.[Br-]

| product | barrier (kJ/mol) | reaction energy (kJ/mol) | kind |
|---|---|---|---|
| O=C1OC([O-])=CC1=C=CBr | 36 ± 3 | 31 ± 3 | addition |
| C#CBr.O=C1C=C=C([O-])O1 | 346 ± 3 | 279 ± 3 | substitution at carbon |

---

O=C1C=C(C2CCC2)C(=O)O1.[Br-]

| product | barrier (kJ/mol) | reaction energy (kJ/mol) | kind |
|---|---|---|---|
| O=C1OC([O-])=C/C1=C\CCCBr | 136 ± 4 | 45 ± 4 |  |
| O=C1OC([O-])=C/C1=C/CCCBr | 231 ± 9 | 55 ± 4 |  |
| [CH2-]CC(CBr)C1=CC(=O)OC1=O | 311 ± 9 | 237 ± 9 |  |

---

O=C1C=C(Cc2ccccc2)C(=O)O1.[Cl-]

| product | barrier (kJ/mol) | reaction energy (kJ/mol) | kind |
|---|---|---|---|
| Cl.O=C1OC([O-])=C/C1=C/c1ccccc1 | 62 ± 4 | 54 ± 4 | hydrogen transfer between molecules |

---

COCC1=CC(=O)OC1=O.[Cl-]

| product | barrier (kJ/mol) | reaction energy (kJ/mol) | kind |
|---|---|---|---|
| CO/C=C1\C=C([O-])OC1=O.Cl | 73 ± 3 | 70 ± 3 | hydrogen transfer between molecules |
| CO/C=C1/C=C([O-])OC1=O.Cl | 96 ± 3 | 93 ± 3 | hydrogen transfer between molecules |
| CCl.O=C1C=C(C[O-])C(=O)O1 | 154 ± 3 | 123 ± 3 | substitution at carbon |
| COC1(CCl)C=C([O-])OC1=O | 159 ± 3 | 62 ± 3 |  |
| C=C1C(=O)OC([O-])=C1Cl.CO | 208 ± 3 | 56 ± 3 |  |

---

O=C1C=C(c2ccco2)C(=O)O1.[Cl-]

| product | barrier (kJ/mol) | reaction energy (kJ/mol) | kind |
|---|---|---|---|
| O=C1C=C(/C(Cl)=C\C=C/[O-])C(=O)O1 | 235 ± 4 | 69 ± 4 |  |

---

CC(=O)NC1=CC(=O)OC1=O.[Cl-]

| product | barrier (kJ/mol) | reaction energy (kJ/mol) | kind |
|---|---|---|---|
| CC(=O)Cl.N=C1C=C([O-])OC1=O | 155 ± 4 | 140 ± 4 | substitution at carbon |

---

NCC1=CC(=O)OC1=O.[Cl-]

| product | barrier (kJ/mol) | reaction energy (kJ/mol) | kind |
|---|---|---|---|
| Cl.N/C=C1\C=C([O-])OC1=O | 86 ± 3 | 83 ± 3 | hydrogen transfer between molecules |
| NC1(CCl)C=C([O-])OC1=O | 230 ± 3 | 86 ± 3 |  |
| NCC#CC(=O)O.[C-]#[O+].[Cl-] | 368 ± 3 | 159 ± 3 | loss of carbon monoxide |

---

C=CC1=CC(=O)OC1=O.[Cl-]

| product | barrier (kJ/mol) | reaction energy (kJ/mol) | kind |
|---|---|---|---|
| C=CCl.O=C1C=C=C([O-])O1 | 321 ± 3 | 256 ± 3 | substitution at carbon |

---

CN(C)C1=CC(=O)OC1=O.[Cl-]

| product | barrier (kJ/mol) | reaction energy (kJ/mol) | kind |
|---|---|---|---|
| C/N=C1\C=C([O-])OC1=O.CCl | 146 ± 3 | 77 ± 3 | substitution at carbon |
| C=[NH+]C1=CC(=O)OC1=O.[CH3-].[Cl-] | 378 ± 9 | 263 ± 9 |  |
| C=[NH+]C.O=C1C=C=C([O-])O1.[Cl-] | 391 ± 3 | 211 ± 3 |  |

---

O=C1C=C(C2CO2)C(=O)O1.[Cl-]

| product | barrier (kJ/mol) | reaction energy (kJ/mol) | kind |
|---|---|---|---|
| O=C1C=C(C(Cl)C[O-])C(=O)O1 | 81 ± 3 | 64 ± 3 |  |
| O=C1OC([O-])=C/C1=C/OCCl | 194 ± 3 | 29 ± 3 |  |
| C=C(O)C1=CC(=O)OC1=O.[Cl-] | 203 ± 9 | -122 ± 3 |  |
| CC(=O)C1=CC(=O)OC1=O.[Cl-] | 203 ± 9 | -113 ± 3 |  |